Isomers, calculated energies in kJ/mol (electronic energies, gas phase; best shapes found)

| isomer | energy |
|---|---|
| CC(C)=C1C=NC(C)O1 | 0 |
| C=C/N=C\OC=C(C)C | 104 ± 3 |
| C/C=N\C1OC1=C(C)C | 176 ± 3 |
| CC=[N+]=CC([O-])=C(C)C | 221 ± 9 |

| isomer | energy |
|---|---|
| CCC(C)(N)S[SiH3] | 0 |
| CCC(N)CS[SiH3] | 14 ± 2 |
| CC(CN)CS[SiH3] | 22 ± 2 |